Loss of formaldehyde, calculated (gas phase, electronic energies; products apart; closed-shell steps only)

reaction energy, barrier in kJ/mol
- CON(CO)[Si](C)(NO)OF → C=O.CON[Si](C)(NO)OF: +88 ± 3, 213 ± 3
- C=C(/C=C/C(C)Br)OC → C=C=CCC(C)Br.C=O: +127 ± 3, 285 ± 3
- N#CCC(O)(O)CCCO → C=O.CCC(O)(O)CC#N: +87 ± 3, 409 ± 3
- N#COCNCO → C=O.N#COCN: +70 ± 2, 219 ± 2
- NCOCBr → C=O.NCBr: +55 ± 2, 156 ± 2
- OCCn1cccc1 → C=O.Cn1cccc1: +89 ± 2, 406 ± 2
- CN(C)C(=N)CO → C=O.CN(C)C=N: +90 ± 2, 420 ± 2
- COC/C(OC)=C(\C)OC → C=C(OC)C(C)OC.C=O: +14 ± 2, 208 ± 2
- OCCC(O)O → C=O.CC(O)O: +82 ± 1, 390 ± 1
- CN1C(F)(F)C1(C)CO → C=O.CC1N(C)C1(F)F: +88 ± 3, 342 ± 3
- CC(O)/C=N/CCO → C/N=C/C(C)O.C=O: +87 ± 2, 399 ± 2
- N#CC(C#N)=C(F)CO → C=O.N#CC(C#N)=CF: +94 ± 3, 372 ± 3
- CC(C)(CO[SiH3])OCN → C=O.CC(C)(N)CO[SiH3]: +66 ± 3, 324 ± 3
- CO[C@@H](Cl)C(=N)[C@@H](C)CF → C=O.CC(CF)/C(N)=C\Cl: +81 ± 3, 245 ± 3